Easiest reactions found, calculated (electronic energies, gas phase; products apart; from a machine-learned potential)

From NCc1cc[nH]c1S
1. NCC1=CC=[NH+]C1[S-]; barrier 43.1 ± 0.6 kcal/mol, ΔE = 30.4 ± 0.6 kcal/mol  ([1,2] hydrogen shift)
2. NCC1=CCN=C1S; barrier 49.9 ± 0.6 kcal/mol, ΔE = 10.7 ± 0.6 kcal/mol  ([1,5] hydrogen shift)
3. NCC1=CC=NC1S; barrier 50.3 ± 0.6 kcal/mol, ΔE = 16.2 ± 0.6 kcal/mol  ([1,5] hydrogen shift)

* * *

From CC1(C)[C@H]2SC[C@]21C=O
1. C=C(C=O)C(C)(C)C=S; barrier 27.8 ± 2.1 kcal/mol, ΔE = -6.1 ± 0.6 kcal/mol
2. C=C(C)C1SC/C1=C/O; barrier 33.9 ± 0.6 kcal/mol, ΔE = -0.2 ± 0.6 kcal/mol
3. CC1(C)CSC=C1C=O; barrier 63.0 ± 2.1 kcal/mol, ΔE = -30.6 ± 0.6 kcal/mol
4. CC1(C)C(=O)[C@@H]2CS[C@@H]21; barrier 66.0 ± 0.6 kcal/mol, ΔE = -9.7 ± 0.6 kcal/mol

* * *

From CCS[C@H](OC)[C@H](C)C=S
1. CC/[S+]=C(/OC)C(C)C[S-]; barrier 54.4 ± 0.7 kcal/mol, ΔE = 38.2 ± 2.1 kcal/mol  ([1,3] hydrogen shift)
2. CCSC(OC)/C(C)=C/S; barrier 61.4 ± 0.7 kcal/mol, ΔE = -2.3 ± 0.7 kcal/mol  ([1,3] hydrogen shift)
3. C.CCSC(=O)C(C)C=S; barrier 105.7 ± 2.1 kcal/mol, ΔE = -12.7 ± 0.7 kcal/mol  (loss of methane)